Loss of carbon dioxide: 15 computed examples (electronic energies, gas phase; closed-shell steps only; from a machine-learned potential)

barrier in kcal/mol
- CC(=O)C(C)C(=O)O → C/C=C(\C)O.O=C=O: 25.6 ± 0.3
- CC(=O)C(CBr)C(=O)O → C/C(O)=C/CBr.O=C=O: 33.5 ± 0.6
- NCCC(C(=O)O)c1ccc(Cl)cc1 → NCCCc1ccc(Cl)cc1.O=C=O: 73.7 ± 1.0
- C=CCCC(CCl)C(=O)O → C=CCCCCCl.O=C=O: 74.0 ± 0.7
- CC#CC(C)C(=O)O → CC#CCC.O=C=O: 74.5 ± 0.3
- CC(C(=O)O)C(C)(C)C → CCC(C)(C)C.O=C=O: 75.7 ± 0.4
- C#CC(CCN)C(=O)O → C#CCCCN.O=C=O: 76.1 ± 0.6
- N#CC(CCC(=O)O)C(=O)O → N#CCCCC(=O)O.O=C=O: 76.6 ± 0.8
- CC(C=O)C(=O)O → CCC=O.O=C=O: 76.6 ± 0.3
- O=C(O)[C@H](C[C@@H]1CO1)c1ccco1 → O=C=O.c1coc(CCC2CO2)c1: 77.5 ± 0.5
- COC(CC(F)(F)F)C(=O)O → COCCC(F)(F)F.O=C=O: 77.5 ± 0.8
- N#CCC(C[SiH3])C(=O)O → N#CCCC[SiH3].O=C=O: 77.9 ± 0.6
- O=C(O)C(COC(F)(F)F)OC(F)(F)F → FC(F)(F)OCCOC(F)(F)F.O=C=O: 77.9 ± 1.1
- O=C(O)CCCc1ccccc1 → CCCc1ccccc1.O=C=O: 79.1 ± 0.5
- COCC(O)C(=O)O → COCCO.O=C=O: 80.8 ± 0.4